Lowest calculated barriers found (gas phase, no zero-point energy; products apart; closed-shell steps only; from a machine-learned potential)

**N=C1CN=C(F)C1**

| product | barrier (kJ/mol) | reaction energy (kJ/mol) |
|---|---|---|
| NC1=CC(F)=NC1 | 295 ± 2 | -18 ± 2 |
| N=C1CN2[C@@H](F)[C@H]12 | 338 ± 9 | 195 ± 2 |
| C/C(F)=N\CC#N | 382 ± 2 | 11 ± 2 |
| C/N=C(/F)CC#N | 402 ± 2 | 22 ± 2 |
| F.N=C1C=C=NC1 | 422 ± 2 | 330 ± 9 |

**OC1(F)CP1**

| product | barrier (kJ/mol) | reaction energy (kJ/mol) |
|---|---|---|
| O=C(F)CP | 146 ± 1 | -105 ± 1 |
| F.O=C1CP1 | 207 ± 2 | 61 ± 2 |
| CPC(=O)F | 225 ± 2 | -108 ± 2 |
| C=C(O)PF | 255 ± 9 | -87 ± 1 |
| F.OC1=CP1 | 279 ± 2 | 123 ± 1 |